Computed reactions, easiest found (gas phase, no zero-point energy; ±2 kJ/mol)

reactant: CC1=CCC(=O)NC1
product: CC1=CCC(O)=NC1
barrier: 178 kJ/mol
reaction energy: 36 kJ/mol

reactant: CC1=CCC(=O)NC1
product: CC1=CC=C([O-])[NH2+]C1
barrier: 318 kJ/mol
reaction energy: 149 kJ/mol

reactant: CC1=CCC(=O)NC1
product: C/C(C=N)=C/CC=O
barrier: 365 kJ/mol
reaction energy: 135 kJ/mol

reactant: CC1=CCC(=O)NC1
product: C=CC(C)CN=C=O
barrier: 368 kJ/mol
reaction energy: 72 kJ/mol

reactant: CC1=CCC(=O)NC1
product: CC1C=NC(=O)CC1
barrier: 370 kJ/mol
reaction energy: 40 kJ/mol

reactant: CC1=CCC(=O)NC1
product: CC1=CCC(O)=[NH+][CH-]1
barrier: 382 kJ/mol
reaction energy: 208 kJ/mol

reactant: CC1=CCC(=O)NC1
product: C/C=C(/C)CN=C=O
barrier: 435 kJ/mol
reaction energy: 63 kJ/mol